Easiest reactions found, calculated (gas phase, no zero-point energy; reactants and products apart; closed-shell steps only)

**C=C(C)P(C)Br.CC(O)PN**
- CC(O)P(N)C(C)(C)P(C)Br: Ea = 35.7 ± 0.8 kcal/mol, reaction energy -26.7 ± 0.8 kcal/mol  (addition)
- C[C@@H](CNP[C@H](C)O)P(C)Br: Ea = 50.3 ± 0.8 kcal/mol, reaction energy -13.8 ± 0.8 kcal/mol  (addition)
- CC(OC(C)(C)P(C)Br)PN: Ea = 51.4 ± 0.8 kcal/mol, reaction energy -12.9 ± 0.8 kcal/mol  (addition)
- C[C@@H](CO[C@@H](C)PN)P(C)Br: Ea = 56.1 ± 0.8 kcal/mol, reaction energy -11.1 ± 0.8 kcal/mol  (addition)
- C[C@H](C[C@@](C)(O)PN)P(C)Br: Ea = 78.2 ± 0.8 kcal/mol, reaction energy -21.4 ± 0.8 kcal/mol  (addition)

---

**CCSC(=N)CCO**
- C=C(N)SCC.C=O: Ea = 34.7 ± 0.6 kcal/mol, reaction energy 26.7 ± 0.6 kcal/mol  (loss of formaldehyde)
- C=C.NC(=S)CCO: Ea = 56.2 ± 0.6 kcal/mol, reaction energy 14.9 ± 0.6 kcal/mol  (loss of ethylene)
- CCS/C(N)=C/CO: Ea = 60.0 ± 0.6 kcal/mol, reaction energy 6.7 ± 0.6 kcal/mol
- C=CC(=N)SCC.O: Ea = 70.6 ± 0.6 kcal/mol, reaction energy 11.8 ± 0.6 kcal/mol  (loss of water)
- CCS.N=C=CCO: Ea = 77.5 ± 0.6 kcal/mol, reaction energy 36.8 ± 0.6 kcal/mol

---

**C=C1C=NNC(=N)C1C**
- C=C1C=NN=C(N)C1C: Ea = 47.7 ± 0.6 kcal/mol, reaction energy 4.7 ± 0.6 kcal/mol  ([1,3] hydrogen shift)
- C=C(/C=N\N)C(C)C#N: Ea = 69.3 ± 0.6 kcal/mol, reaction energy 12.6 ± 0.6 kcal/mol
- CC1=CN=NC(=N)C1C: Ea = 73.1 ± 0.7 kcal/mol, reaction energy 13.2 ± 0.6 kcal/mol  ([1,5] hydrogen shift)
- C=C1[C]NNC(=N)C1C: Ea = 82.4 ± 0.6 kcal/mol, reaction energy 42.4 ± 0.6 kcal/mol  ([1,2] hydrogen shift)
- C=C(CN=N)C(C)C#N: Ea = 92.3 ± 2.1 kcal/mol, reaction energy 18.8 ± 0.7 kcal/mol
- CC1C(=N)C/C1=C/N=N: Ea = 106.3 ± 2.1 kcal/mol, reaction energy 36.4 ± 0.7 kcal/mol  ([1,5] shift of a group)

---

**O=C[Si@H](S)[C@@H](O)Cl**
- O=C[Si](S)(Cl)CO: Ea = 32.4 ± 0.5 kcal/mol, reaction energy -38.2 ± 0.5 kcal/mol
- Cl.O=C[SiH](S)C=O: Ea = 41.1 ± 0.5 kcal/mol, reaction energy 15.3 ± 0.5 kcal/mol  (loss of hydrogen chloride)
- O[C@@H]1O[C@@H](Cl)[Si@H]1S: Ea = 51.2 ± 0.5 kcal/mol, reaction energy 6.2 ± 0.5 kcal/mol
- O/C=[Si](/S)C(O)Cl: Ea = 56.3 ± 0.5 kcal/mol, reaction energy 23.0 ± 0.5 kcal/mol  ([1,3] hydrogen shift)
- OC(Cl)[Si-]1[SH+]C1O: Ea = 58.2 ± 0.5 kcal/mol, reaction energy 36.4 ± 0.5 kcal/mol
- O=C[Si@@]1(S)O[C@H]1Cl.[H][H]: Ea = 61.6 ± 0.5 kcal/mol, reaction energy 21.1 ± 0.5 kcal/mol  (loss of hydrogen)

---

**C=C=C=C(CO)C(=C)C**
- C=CC#CC(=C)C.C=O: Ea = 42.2 ± 0.4 kcal/mol, reaction energy 12.4 ± 0.4 kcal/mol  (loss of formaldehyde)
- CC1=C(CO)C#CCC1: Ea = 48.2 ± 0.5 kcal/mol, reaction energy 17.4 ± 0.4 kcal/mol  (ring closure (ring of 6))
- C=C(C)/C(C#CC)=C\O: Ea = 63.7 ± 0.4 kcal/mol, reaction energy -12.6 ± 0.4 kcal/mol  ([1,5] hydrogen shift)
- C=C(C)C1(C#CC)CO1: Ea = 66.3 ± 0.4 kcal/mol, reaction energy 5.1 ± 0.4 kcal/mol
- C=C(C)C(C#CC)C=O: Ea = 73.8 ± 0.5 kcal/mol, reaction energy -15.7 ± 0.4 kcal/mol

---

**ClC1=CNOC1.OCC(F)CS**
- OC[C@H](F)CS[C@H]1NOC[C@@H]1Cl: Ea = 33.1 ± 0.8 kcal/mol, reaction energy -25.1 ± 0.8 kcal/mol  (addition)
- OC[C@H](F)CS[C@@H]1NOC[C@H]1Cl: Ea = 36.9 ± 0.8 kcal/mol, reaction energy -24.0 ± 0.8 kcal/mol  (addition)
- F[C@H](CS)CO[C@@H]1NOC[C@H]1Cl: Ea = 42.3 ± 0.8 kcal/mol, reaction energy -23.5 ± 0.8 kcal/mol  (addition)

---

**C1OCC2=C1S2.CC1(N)CSC1**
- CC1(N)C[S+](C2=C([S-])COC2)C1: Ea = 11.5 ± 2.2 kcal/mol, reaction energy -56.0 ± 0.8 kcal/mol

---

**CCN=C1OCCO1**
- CC/N=C/OCC=O: Ea = 85.7 ± 0.6 kcal/mol, reaction energy 7.6 ± 0.6 kcal/mol

---

**OC[SiH]1CCN1**
- NCC[SiH]1CO1: Ea = 33.5 ± 0.4 kcal/mol, reaction energy 3.7 ± 0.4 kcal/mol
- CCN[SiH]1CO1: Ea = 51.7 ± 0.5 kcal/mol, reaction energy -12.0 ± 0.4 kcal/mol
- C=C.N=[SiH]CO: Ea = 58.2 ± 0.5 kcal/mol, reaction energy 47.0 ± 0.4 kcal/mol  (retro-[2+2] cycloaddition)
- C[Si]1(O)CCN1: Ea = 61.2 ± 0.4 kcal/mol, reaction energy -56.2 ± 0.4 kcal/mol
- OC[SiH]1[CH-]C[NH2+]1: Ea = 77.2 ± 0.4 kcal/mol, reaction energy 48.6 ± 0.4 kcal/mol  (hydrogen shift)

---

**C=NC(Br)(OC)C1=CC1**
- C=C1[C@H]2CN2[C@]1(Br)OC: Ea = 38.5 ± 0.6 kcal/mol, reaction energy -16.8 ± 0.6 kcal/mol
- C=NC(=C=CCBr)OC: Ea = 42.4 ± 0.8 kcal/mol, reaction energy -20.6 ± 0.7 kcal/mol
- C/N=C(/OC)C1(Br)C=C1: Ea = 43.9 ± 0.6 kcal/mol, reaction energy -12.0 ± 0.6 kcal/mol
- C/N=C(\Br)C1=CC1.C=O: Ea = 46.1 ± 0.6 kcal/mol, reaction energy 6.0 ± 0.6 kcal/mol  (loss of formaldehyde)
- C=NC(Br)=C1CC1.C=O: Ea = 48.8 ± 0.6 kcal/mol, reaction energy 0.3 ± 0.6 kcal/mol  (loss of formaldehyde)
- COC1(Br)N(C)C12C=C2: Ea = 50.3 ± 0.6 kcal/mol, reaction energy 20.0 ± 0.6 kcal/mol

---

**CN1[C@H](ON)OC[C@@H]1O**
- CNC(ON)OCC=O: Ea = 43.0 ± 0.6 kcal/mol, reaction energy 10.8 ± 0.6 kcal/mol

---

**NC(=C=N[C@H](N)Cl)[C@@H](O)Br**
- Cl.N=CN=C=C(N)C(O)Br: Ea = 25.1 ± 0.7 kcal/mol, reaction energy 17.3 ± 0.7 kcal/mol  (loss of hydrogen chloride)
- N#C[C@@H](N)[C@@H](O)Br.N=CCl: Ea = 29.5 ± 0.7 kcal/mol, reaction energy -5.0 ± 0.7 kcal/mol
- N=C=C(N)C(O)Br.N=CCl: Ea = 46.0 ± 2.1 kcal/mol, reaction energy 16.6 ± 0.7 kcal/mol
- N=C(/C=N/[C@H](N)Cl)[C@@H](O)Br: Ea = 55.9 ± 0.7 kcal/mol, reaction energy -14.2 ± 0.7 kcal/mol  ([1,3] hydrogen shift)